Lowest calculated barriers found (gas phase, electronic energies; reactants and products apart; closed-shell steps only; machine-learned potential)

[SiH3]C1=C=CCCC1

| product | barrier (kcal/mol) | reaction energy (kcal/mol) |
|---|---|---|
| [SiH2]=C1C=CCCC1 | 35 ± 1 | -23 ± 1 |
| C=C.C=CC#C[SiH3] | 42 ± 1 | 11 ± 1 |
| C#CC(=C)[SiH3].C=C | 49 ± 1 | 20 ± 1 |
| C=CCC=C=C[SiH3] | 54 ± 1 | -7 ± 1 |
| C=CCCC#C[SiH3] | 55 ± 1 | -13 ± 1 |

---

BNC(C)SC.O=CC1(F)NS1

| product | barrier (kcal/mol) | reaction energy (kcal/mol) |
|---|---|---|
| BNC(C)S(C)=S.N=C(F)C=O | 9 ± 1 | -13 ± 1 |
| C/C=[NH+]\[BH2-]SSC.N=C(F)C=O | 12 ± 1 | -16 ± 1 |
| CSC(C)[NH+]1[BH2-]S1.N=C(F)C=O | 40 ± 2 | -6 ± 1 |

---

[N-]=[N+]=NC(=O)CC(F)(F)F

| product | barrier (kcal/mol) | reaction energy (kcal/mol) |
|---|---|---|
| FC(F)(F)Cc1nnno1 | 18 ± 1 | 14 ± 1 |
| N#N.O=C=NCC(F)(F)F | 29 ± 1 | -54 ± 1 |
| O=C=CC(F)(F)F.[N-]=[N+]=N | 63 ± 1 | 34 ± 1 |
| F.[N-]=[N+]=NC(=O)C=C(F)F | 71 ± 1 | 28 ± 1 |

---

Cc1cc(Cl)sn1.NC(=O)CS

| product | barrier (kcal/mol) | reaction energy (kcal/mol) |
|---|---|---|
| CC1(OC(=N)CS)C=C(Cl)SN1 | 43 ± 1 | 28 ± 1 |
| CC1=NSC(Cl)(SCC(N)=O)C1 | 52 ± 1 | -2 ± 1 |
| CC1=CC(Cl)SN1SCC(N)=O | 56 ± 2 | 12 ± 1 |
| CC1=NS[C@H](Cl)[C@H]1OC(=N)CS | 57 ± 1 | 17 ± 1 |

---

C#CC(=S)C=S.CN(C)/N=C/N

| product | barrier (kcal/mol) | reaction energy (kcal/mol) |
|---|---|---|
| C=C=C(C=S)SN(C=N)N(C)C | 31 ± 1 | -14 ± 1 |

---

C#CC[C+](C)CCOC

| product | barrier (kcal/mol) | reaction energy (kcal/mol) |
|---|---|---|
| C#C/C=C(\C)CC[OH+]C | 2 ± 1 | -11 ± 1 |
| C#CCC(=C)CC[OH+]C | 6 ± 1 | -5 ± 1 |
| C#CCC(C)C/C=[O+]\C | 17 ± 1 | -19 ± 1 |
| C#CCC(C)(C)/C=[O+]/C | 26 ± 1 | -19 ± 1 |

---

C#C/N=C(C)\C(C)=C/C

| product | barrier (kcal/mol) | reaction energy (kcal/mol) |
|---|---|---|
| CC1=C(C)C(C)C=C=N1 | 36 ± 1 | 3 ± 1 |

---

N/C=C/N=C1\COCS1

| product | barrier (kcal/mol) | reaction energy (kcal/mol) |
|---|---|---|
| N[C@H]1C=N[C@@]12COCS2 | 35 ± 1 | 14 ± 1 |
| N=CC/N=C1\COCS1 | 65 ± 1 | 3 ± 1 |
| NC/C=N/C1=COCS1 | 68 ± 1 | 4 ± 1 |
| N[C@H]1C=N[C@H]2SCO[C@@H]12 | 74 ± 1 | -12 ± 1 |

---

COC(=S)OCC(O)OC

| product | barrier (kcal/mol) | reaction energy (kcal/mol) |
|---|---|---|
| CO[C@H]1CO[C@@](S)(OC)O1 | 45 ± 1 | 7 ± 1 |
| CO.COC(=S)OCC=O | 49 ± 1 | 17 ± 1 |
| COC(O)COC(=O)SC | 55 ± 1 | -16 ± 1 |
| COC(=S)OC.COC=O | 89 ± 1 | 5 ± 1 |

---

C=C1COB(ON)S1

| product | barrier (kcal/mol) | reaction energy (kcal/mol) |
|---|---|---|
| C=C1COB(NO)S1 | 65 ± 1 | 8 ± 1 |
| C=C1C=[O+][BH-](ON)S1 | 80 ± 1 | 43 ± 1 |
| NOB1O[C@H]2C[C@H]2S1 | 80 ± 1 | 10 ± 1 |
| CC(=S)COB1NO1 | 84 ± 1 | 33 ± 1 |
| C=C=COB(S)ON | 94 ± 1 | 33 ± 1 |
| C=C1COBS1.N=O | 100 ± 1 | 65 ± 2 |

---

C=NC1(S)NO1.CCC1C=C1O

| product | barrier (kcal/mol) | reaction energy (kcal/mol) |
|---|---|---|
| CC[C@H]1C(=O)[C@H]1N(C)[C@@]1(S)NO1 | 45 ± 1 | -38 ± 1 |

---

O=CC(Cl)=C=NCO

| product | barrier (kcal/mol) | reaction energy (kcal/mol) |
|---|---|---|
| C=O.N#CC(Cl)C=O | 31 ± 1 | 2 ± 1 |
| N#C/C(Cl)=C\OCO | 42 ± 1 | -12 ± 1 |
| O/C=C(/Cl)C1=NC1O | 49 ± 1 | 9 ± 1 |